Easiest reactions found, calculated (electronic energies, gas phase; relative to separate molecules; products apart, ions in contact; closed-shell steps only)

CCC(O)=C=N.S=C1[C@H]2C[C@@H]12

| product | barrier (kJ/mol) | reaction energy (kJ/mol) | kind |
|---|---|---|---|
| CCC(=C=N)OC1CC=C1S | 59 ± 3 | -133 ± 3 |  |
| CCC(=O)C(=N)[C@]1(S)[C@@H]2C[C@@H]21 | 85 ± 3 | -198 ± 3 | addition |
| CCC(=[OH+])C#N.[S-][C@@H]1[C@H]2C[C@@H]12 | 95 ± 9 | 25 ± 9 | hydrogen transfer between molecules |
| CCC(=C=N)OS[C]C1CC1 | 165 ± 4 | -1 ± 3 |  |

C[C@@]1(S)CCC[C@@]1(C)Cl

| product | barrier (kJ/mol) | reaction energy (kJ/mol) | kind |
|---|---|---|---|
| CC1=CCCC1(C)S.Cl | 226 ± 3 | 64 ± 3 | loss of hydrogen chloride |
| C=C1CCCC1(C)Cl.S | 266 ± 3 | 86 ± 3 | loss of hydrogen sulfide |
| CCCC(C)(Cl)C(C)=S | 303 ± 3 | 56 ± 3 |  |
| CC(=S)CCCC(C)Cl | 312 ± 3 | 52 ± 3 |  |
| C[C@@H]1[C@H](S)CC[C@@]1(C)Cl | 343 ± 3 | 5 ± 3 |  |

CC1(N=O)CNC=NO1

| product | barrier (kJ/mol) | reaction energy (kJ/mol) | kind |
|---|---|---|---|
| CC1=NOC(N=O)NC1 | 161 ± 3 | 33 ± 3 | [3,3] sigmatropic shift |
| C/C(CNC=[N+]=O)=N/[O-] | 183 ± 9 | 146 ± 9 | ring opening |
| CC1(N=O)CN=C[N-][OH+]1 | 257 ± 3 | 197 ± 3 | hydrogen shift |
| CC1(N=O)CN[C]NO1 | 262 ± 3 | 101 ± 3 | [1,2] hydrogen shift |
| C=C(CN/C=N\O)N=O | 305 ± 3 | 50 ± 9 |  |

CCOC(=N)N=O

| product | barrier (kJ/mol) | reaction energy (kJ/mol) | kind |
|---|---|---|---|
| C=C.NC(=O)N=O | 236 ± 9 | 26 ± 9 | loss of ethylene |
| CCO.N#CN=O | 296 ± 2 | 125 ± 2 | loss of ethanol |

C[BH2-]OC(=[OH+])CC(C)C

| product | barrier (kJ/mol) | reaction energy (kJ/mol) | kind |
|---|---|---|---|
| BOC(C)(O)CC(C)C | 160 ± 3 | -41 ± 3 | [1,3] shift of a group |
| C=C(O)[OH+][BH2-]C.C=CC | 296 ± 3 | 259 ± 3 | loss of propene |
| C=C(O)OBC.CCC | 324 ± 3 | 17 ± 3 |  |
| C[BH2-]OC(=[OH+])CCCC | 431 ± 3 | 7 ± 3 |  |

CC(=S)C/N=C/C(C)C

| product | barrier (kJ/mol) | reaction energy (kJ/mol) | kind |
|---|---|---|---|
| C=C(C)S.CC(C)C#N | 160 ± 3 | 7 ± 3 |  |
| C/C(S)=C\N=C\C(C)C | 227 ± 3 | -8 ± 3 | [1,3] hydrogen shift |
| C=C(S)C/N=C/C(C)C | 250 ± 3 | 14 ± 3 | [1,3] hydrogen shift |
| C=C=S.C=NCC(C)C | 296 ± 3 | 136 ± 3 |  |

C=C[C@@H](C)[C@@H](C)OC(F)F

| product | barrier (kJ/mol) | reaction energy (kJ/mol) | kind |
|---|---|---|---|
| C/C=C\C.C=COC(F)F | 260 ± 3 | 106 ± 3 |  |
| C=CC(OC(F)F)C(C)C | 328 ± 3 | -1 ± 3 |  |
| C=CC(C)CC.O=C(F)F | 344 ± 3 | 6 ± 3 |  |
| C[C@@H]1[C@@H](CF)[C@@H](F)O[C@@H]1C | 346 ± 3 | -50 ± 3 |  |
| C[C@@H]1[C@@H](C)C(F)(F)O[C@@H]1C | 380 ± 3 | -108 ± 3 |  |
| C[C@@H]1[C@H](C)C[C@H]1OC(F)F | 416 ± 3 | 6 ± 3 |  |
| C[C@@H]1CCC[C@H]1OC(F)F | 438 ± 3 | -73 ± 3 |  |

CCC(Br)C(N)=S

| product | barrier (kJ/mol) | reaction energy (kJ/mol) | kind |
|---|---|---|---|
| CCC(Br)C(=N)S | 168 ± 2 | 55 ± 2 | [1,3] hydrogen shift |
| CC/C(Br)=C(/N)S | 241 ± 2 | 65 ± 2 | [1,3] hydrogen shift |
| CC(Br)CC(N)=S | 245 ± 2 | -4 ± 2 |  |
| C=C.N/C(S)=C\Br | 255 ± 2 | 184 ± 2 | loss of ethylene |
| CC/C(Br)=C(/[NH3+])[S-] | 323 ± 2 | 144 ± 2 | [1,3] hydrogen shift |
| CCCBr.N=C=S | 383 ± 2 | 74 ± 2 |  |

CP/C=C1\C=CC1

| product | barrier (kJ/mol) | reaction energy (kJ/mol) | kind |
|---|---|---|---|
| C=CC=C=CPC | 164 ± 2 | 5 ± 2 | ring opening |
| C/P=C\C1=CCC1 | 276 ± 2 | -14 ± 2 | [1,5] hydrogen shift |
| C1=C(C2CP2)CC1 | 341 ± 2 | -1 ± 2 |  |
| CPCC1=CC=C1 | 363 ± 2 | 143 ± 2 | [1,5] hydrogen shift |

C[C@@](N)(Cl)[C@](O)(F)C(=O)CS

| product | barrier (kJ/mol) | reaction energy (kJ/mol) | kind |
|---|---|---|---|
| CC(=N)C(O)(F)C(=O)CS.Cl | 93 ± 3 | 59 ± 3 | loss of hydrogen chloride |
| C[C@@](N)(Cl)[C@](O)(F)[C@@]1(O)CS1 | 181 ± 3 | 44 ± 3 |  |
| CC(N)(Cl)C(=O)C(=O)CS.F | 213 ± 3 | 48 ± 3 | loss of hydrogen fluoride |
| CC(=N)Cl.O/C(F)=C(\O)CS | 213 ± 3 | 130 ± 3 |  |
| C=C(Cl)C(O)(F)C(=O)CS.N | 354 ± 3 | 99 ± 3 | loss of ammonia |
| CC(N)(Cl)C(=O)F.O=CCS | 391 ± 3 | 60 ± 3 |  |

O=C(Br)C(=O)[C@H]1[C@@H]2C[C@@H]21

| product | barrier (kJ/mol) | reaction energy (kJ/mol) | kind |
|---|---|---|---|
| O=C(Br)[C@H]1[C@@H]2C[C@@H]21.[C-]#[O+] | 127 ± 3 | -10 ± 3 | loss of carbon monoxide |
| C=C/C=C/C(=O)C(=O)Br | 206 ± 9 | -122 ± 3 |  |
| C=C/C=C\C(=O)C(=O)Br | 256 ± 3 | -115 ± 3 |  |
| O=C(Br)/C(O)=C1/[C@H]2C[C@@H]12 | 328 ± 3 | 33 ± 3 | [1,3] hydrogen shift |

CC1=C(F)[C@@H]2C=N[C@@]1(C)C2

| product | barrier (kJ/mol) | reaction energy (kJ/mol) | kind |
|---|---|---|---|
| C#N.CC1=C(C)C(F)=CC1 | 113 ± 3 | 15 ± 3 | retro-[4+2] cycloaddition |
| C=C1[C@]2(F)[C@@H]3N[C@@]1(C)C[C@@H]32 | 233 ± 3 | 33 ± 3 |  |
| CC1=N[C@@H]2C[C@@H]2C(F)=C1C | 237 ± 9 | -13 ± 3 | [1,3] shift of a group |